Easiest reactions found, calculated (gas phase, electronic energies; products apart; machine-learned potential)

C[C@H](F)S[C@]1(C)OC[C@H]1C

| product | barrier (kJ/mol) | reaction energy (kJ/mol) | kind |
|---|---|---|---|
| C=CS[C@]1(C)OC[C@H]1C.F | 216 ± 3 | 66 ± 3 | loss of hydrogen fluoride |
| C/C=C(\C)SC(C)F.C=O | 234 ± 3 | 63 ± 3 | retro-[2+2] cycloaddition |
| C=C(S[C@H](C)F)[C@H](C)CO | 245 ± 3 | -18 ± 3 |  |
| C=CC.CC(=O)SC(C)F | 248 ± 3 | -7 ± 3 | retro-[2+2] cycloaddition |
| CC(F)=S.C[C@H]1OC[C@H]1C | 303 ± 9 | 81 ± 3 |  |
| C/C(CO)=C(/C)SC(C)F | 393 ± 3 | -14 ± 3 |  |